[4+2] cycloaddition, calculated barrier (electronic energies, gas phase; relative to separate molecules; from a machine-learned potential, ±0.8 kcal/mol)

barrier in kcal/mol
- CC=C=CC=S.CNCNC=O → C/C=C1/C=CSOC1NCNC: 42.6
- C=C(N)C(=C)F.C=CCSP → NC1=C(F)CC(CSP)CC1: 26.1
- C=C1COC=N1.CC(N)/C=C/S → C[C@@H](N)[C@@H]1[C@@H](S)CC2=N[C@H]1OC2: 40.7
- C=C(N)C(=C)F.C=CCSP → NC1=C(F)CCC(CSP)C1: 24.4
- C=C1NC1=C.CP1CC1C=O → CP1C[C@@H]1[C@@H]1CC2=C(CO1)N2: 43.2
- C#CC#CN=C.FC1=CC1S → C=NC1=C=C=C[C@@H]2[C@H](S)[C@]12F: 24.5
- NC1=CCN1.O=N/C(S)=C/F → N[C@@]12NC[C@@H]1[C@H](F)C(S)=NO2: 7.4
- C=C/C(O)=C\O.C=CC(=N)N → C=C[C@@]1(N)NCC=C(O)[C@@H]1O: 24.8
- C=NCC#CS.CSC(=O)C=S → C=NCC1=C(S)SC=C(SC)O1: 18.0
- C=C1C=C(O)C1.CO/C=C\S → CO[C@@H]1CC2=C[C@](O)(C2)[C@@H]1S: 37.3
- C=C/C(O)=C\O.C=CC(=N)N → N=C(N)[C@@H]1CC=C(O)[C@H](O)C1: 19.1
- C=C1C=C(O)C1.CO/C=C\S → CO[C@@H]1CC2=C[C@@](O)(C2)[C@@H]1S: 37.1